Lowest calculated barriers found (electronic energies, gas phase; reactants and products apart; closed-shell steps only)

Start: C[C@@H]1CCN[C@H]1CCO
→ C=C[C@@H]1NCC[C@H]1C.O: barrier 74 ± 1 kcal/mol, energy change +16 ± 1 kcal/mol
→ CC(/C=C\CO)CCN: barrier 77 ± 1 kcal/mol, energy change +18 ± 1 kcal/mol
→ C[C@@H]1[CH-]C[NH2+][C@H]1CCO: barrier 81 ± 1 kcal/mol, energy change +75 ± 1 kcal/mol
→ C=O.C[C@@H]1CCN[C@H]1C: barrier 96 ± 1 kcal/mol, energy change +21 ± 1 kcal/mol
→ CC1C=NCC1.CCO: barrier 105 ± 1 kcal/mol, energy change +17 ± 1 kcal/mol
→ CCCC/N=C\CCO: barrier 108 ± 1 kcal/mol, energy change +16 ± 1 kcal/mol
→ C[C@@H]1CCN[C@H](CO)C1: barrier 111 ± 1 kcal/mol, energy change -5 ± 1 kcal/mol

* * *

Start: C/C(=C\N(C)C)C(C)(C)O
→ CN(C)CC1(C)OC1(C)C: barrier 69 ± 1 kcal/mol, energy change +9 ± 1 kcal/mol
→ C.CC(=O)/C(C)=C/N(C)C: barrier 85 ± 1 kcal/mol, energy change +2 ± 1 kcal/mol
→ C/C=C\N(C)C.C=C(C)O: barrier 109 ± 1 kcal/mol, energy change +22 ± 1 kcal/mol

* * *

Start: [NH2+]=Cc1ccccc1
→ N=C[C+]1C=CC=CC1: barrier 54 ± 1 kcal/mol, energy change +45 ± 1 kcal/mol

* * *

Start: CC1SC(CC=S)=C1F
→ C/C=C(\F)C(=S)CC=S: barrier 27 ± 1 kcal/mol, energy change -5 ± 1 kcal/mol
→ C[C@@H]1SC([C@H]2CS2)=C1F: barrier 50 ± 1 kcal/mol, energy change -3 ± 1 kcal/mol
→ C[C@@H]1SC([C@@H]2CS2)=C1F: barrier 50 ± 1 kcal/mol, energy change -2 ± 1 kcal/mol
→ CC1SC(/C=C/S)=C1F: barrier 55 ± 1 kcal/mol, energy change -4 ± 1 kcal/mol

* * *

Start: CCC(CO)NS
→ C=C(CC)NS.O: barrier 76 ± 1 kcal/mol, energy change +7 ± 1 kcal/mol
→ CC.OC/C=N/S: barrier 89 ± 2 kcal/mol, energy change +16 ± 1 kcal/mol
→ C=O.CCCNS: barrier 97 ± 1 kcal/mol, energy change +21 ± 1 kcal/mol

* * *

Start: CCN/C(=C/O)N(C)C
→ C=C.CN(C)C(=N)CO: barrier 59 ± 1 kcal/mol, energy change +9 ± 1 kcal/mol
→ C=C.CN(C)/C(N)=C\O: barrier 79 ± 1 kcal/mol, energy change +21 ± 1 kcal/mol

* * *

Start: S=C=NC(Br)C(=S)Cl
→ N#CSS/C(Cl)=C/Br: barrier 27 ± 1 kcal/mol, energy change +5 ± 1 kcal/mol
→ S=C1N=C(Br)C(Cl)S1: barrier 47 ± 1 kcal/mol, energy change -6 ± 1 kcal/mol
→ Cl.S=C=NC(Br)=C=S: barrier 59 ± 1 kcal/mol, energy change +24 ± 1 kcal/mol
→ S=C=N/C(Br)=C(/S)Cl: barrier 60 ± 1 kcal/mol, energy change +2 ± 1 kcal/mol
→ Cl[C@@]12SSC1=N[C@@H]2Br: barrier 67 ± 1 kcal/mol, energy change +43 ± 1 kcal/mol

* * *

Start: N=C1O[C@@H](O)[C@H]1F
→ N=C(O)C(F)C=O: barrier 44 ± 1 kcal/mol, energy change -12 ± 1 kcal/mol
→ N=C=CF.O=CO: barrier 60 ± 1 kcal/mol, energy change +21 ± 1 kcal/mol

* * *

Start: COCC1C=CO/C1=C1\C=CC=[O+]1
→ COCC1C=C/C(=C2/C=CC=[O+]2)O1: barrier 27 ± 1 kcal/mol, energy change -11 ± 1 kcal/mol
→ C1=[O+][C@@]2(c3ccco3)COC[C@H]2C1: barrier 63 ± 1 kcal/mol, energy change -3 ± 1 kcal/mol

* * *

Start: CCS[Si](C)(Br)C1=CC1
→ C=C.C[Si](S)(Br)C1=CC1: barrier 69 ± 1 kcal/mol, energy change +25 ± 1 kcal/mol
→ CC=S.C[SiH](Br)C1=CC1: barrier 71 ± 1 kcal/mol, energy change +47 ± 1 kcal/mol

* * *

Start: C/N=C/CC#N.CO/C(Cl)=C\N
→ C=N[C@@H](CC#N)[C@@H](N)[C@@H](Cl)OC: barrier 34 ± 1 kcal/mol, energy change -27 ± 1 kcal/mol
→ COC(Cl)(C=N)N(C)CCC#N: barrier 35 ± 1 kcal/mol, energy change -20 ± 1 kcal/mol

* * *

Start: CC(Cc1ccccc1)C(=O)O
→ CC(=C=O)Cc1ccccc1.O: barrier 82 ± 1 kcal/mol, energy change +39 ± 1 kcal/mol